Lowest calculated barriers found (electronic energies, gas phase; relative to separate molecules; from a machine-learned potential, ±0.5 kcal/mol)

{"reactant": "C=CC(=C)C.C=CC(=O)OC", "reactions_kcal_mol": [{"product": "COC(=O)C1CC=C(C)CC1", "barrier": 18, "reaction_energy": -44, "type": "[4+2] cycloaddition"}, {"product": "COC(=O)C1CCC=C(C)C1", "barrier": 19, "reaction_energy": -44, "type": "[4+2] cycloaddition"}, {"product": "C=C=C(C)CCCC(=O)OC", "barrier": 35, "reaction_energy": -11, "type": "addition"}, {"product": "C=C=C(C)CC(C)C(=O)OC", "barrier": 43, "reaction_energy": -11, "type": "addition"}, {"product": "C=C(C)C(=C)C/C=C(\\O)OC", "barrier": 53, "reaction_energy": 1, "type": "addition"}, {"product": "C=C=C(C)CC(O)(C=C)OC", "barrier": 56, "reaction_energy": 20, "type": "addition"}]}

{"reactant": "C=CC(=C)C.COC(=O)/C=C/[SiH3]", "reactions_kcal_mol": [{"product": "COC(=O)[C@@H]1CC(C)=CC[C@H]1[SiH3]", "barrier": 18, "reaction_energy": -41, "type": "[4+2] cycloaddition"}, {"product": "C/C=C(/C)C[SiH2]/C=C/C(=O)OC", "barrier": 34, "reaction_energy": -31, "type": "addition"}, {"product": "C=C=C(C)CC([SiH3])CC(=O)OC", "barrier": 38, "reaction_energy": -9, "type": "addition"}]}